Lowest calculated barriers found (gas phase, electronic energies; products apart; closed-shell steps only)

Nc1ccc(C2CCO2)cc1
→ C=Cc1ccc(N)cc1.C=O: barrier 2.28 ± 0.09 eV   ΔE = +0.40 ± 0.03 eV  (retro-[2+2] cycloaddition)
→ C=C(OC)c1ccc(N)cc1: barrier 3.52 ± 0.09 eV   ΔE = -0.27 ± 0.03 eV
→ Nc1ccc(/C=C/CO)cc1: barrier 3.70 ± 0.03 eV   ΔE = -0.48 ± 0.03 eV

CC[C@@]1(C)CN[C@H](C)CO1
→ C=C(CC)CNC(C)CO: barrier 3.14 ± 0.03 eV   ΔE = +0.68 ± 0.03 eV
→ CC/C(C)=C/NC(C)CO: barrier 3.49 ± 0.03 eV   ΔE = +0.41 ± 0.03 eV
→ C=C(C)NCC(C)(O)CC: barrier 3.74 ± 0.03 eV   ΔE = +0.21 ± 0.03 eV
→ CC[C@@H](C)CN[C@H](C)C=O: barrier 3.89 ± 0.09 eV   ΔE = +0.29 ± 0.03 eV
→ C.CCC1=CNC(C)CO1: barrier 4.92 ± 0.03 eV   ΔE = +0.67 ± 0.03 eV  (loss of methane)